Isomers, calculated energies in kJ/mol (gas phase, no zero-point energy; best shapes found; ±2 kJ/mol)

isomer,energy
C=C1SNC(=O)C1O,0
C=C1SN=C(O)C1O,25
N=C1OCC(=S)C1O,28
C=C1SNC(O)=C1O,61
C[C@@]12SN1C(=O)[C@H]2O,132

---

isomer,energy
CNC1=C(C)C(C)CC1,0
C/N=C(/C)C(C)=C(C)C,46
C=C(NC)C(C)=C(C)C,61
C=[NH+][C-](C)C(C)=C(C)C,169

---

isomer,energy
C[C@@H]1CC(=S)C[C@H]1C,0
C[C@@H]1C=C(S)C[C@H]1C,14
C[C@@H]1[C@H]2S[C@H]2C[C@H]1C,19
C[C@@H]1C[C@H](S)[C@H]2C[C@H]21,69
CC(C)C(C)C=C=S,94

---

isomer,energy
CC1NNCC1=O,0
CC(=O)C(C)N=N,10
CC1=C(O)CNN1,36
C[C@@H]1NN2C[C@]12O,148
C[C@@H]1N2NC[C@@]12O,151
CC1=C([O-])C[NH2+]N1,180

---

isomer,energy
O=C1CCC(F)C1(O)O,0
C=C(F)C(O)(O)C(C)=O,65
C=C(O)[C@@]1(O)O[C@@]1(C)F,121
C=C(O)C(O)(O)C(=C)F,121
C=C(F)[C@@]1(O)O[C@]1(C)O,136
OC1(O)[C@]2(F)CC[C@]12O,198

---

isomer,energy
CC(=N)C(C)(ON)C(=O)Cl,0
C=C(N)C(C)(ON)C(=O)Cl,15
C[C@@]1(N)NO[C@]1(C)C(=O)Cl,21
C[C@@]1(ON)C(=N)C[C@]1(O)Cl,77